Lowest calculated barriers found (electronic energies, gas phase; reactants and products apart; closed-shell steps only; from a machine-learned potential)

Start: C/C=C/C1C=C1.C=C=CNCN

| product | barrier (kcal/mol) | reaction energy (kcal/mol) |
|---|---|---|
| C=C[C@@H](NCN)[C@H](C)C=C1C=C1 | 43.5 ± 0.9 | -26.5 ± 0.8 |


Start: CC/C(C)=C(\C)C(=S)OC

| product | barrier (kcal/mol) | reaction energy (kcal/mol) |
|---|---|---|
| C=O.CCC(C)C(C)=C=S | 67.3 ± 0.7 | 28.4 ± 0.7 |


Start: BN(C)C(C)O.O=NO

| product | barrier (kcal/mol) | reaction energy (kcal/mol) |
|---|---|---|
| CC(O)N(C)BO.N=O | 19.2 ± 0.6 | -36.1 ± 0.6 |
| CC(O)N(C)BN=O.O | 48.6 ± 0.6 | -16.4 ± 2.1 |


Start: COC1C=C(C)C(C)(C)S1

| product | barrier (kcal/mol) | reaction energy (kcal/mol) |
|---|---|---|
| C=O.CC1C=CSC1(C)C | 50.4 ± 0.7 | 13.9 ± 0.7 |
| CO/C=C\C1(C)SC1(C)C | 62.4 ± 2.1 | 17.2 ± 0.7 |
| CSC(C)(C)/C(C)=C\C=O | 76.0 ± 0.7 | 6.3 ± 0.7 |
| CC1=C=CSC1(C)C.CO | 77.4 ± 2.1 | 72.7 ± 0.7 |
| CO[C@@H]1C[C@]2(C)C[C@]2(C)S1 | 84.2 ± 0.8 | 8.2 ± 0.7 |
| C=O.CC1=CCSC1(C)C | 100.0 ± 2.1 | 12.6 ± 0.7 |
| C[C@@H]1[C@H]2CO[C@H]2SC1(C)C | 103.5 ± 0.7 | 3.5 ± 0.7 |